Dissociation: 9 computed examples (gas phase, electronic energies; products in contact; closed-shell steps only)

reaction energy, barrier in kJ/mol
- CC(=O)NC(Br)CO → CC(=O)/[NH+]=C/CO.[Br-]: 79 ± 2, 99 ± 2
- CC1(OON=S)CC1 → CC1([O-])CC1.O=[N+]=S: -51 ± 9, 72 ± 9
- NC(Br)CO → [Br-].[NH2+]=CCO: 52 ± 2, 73 ± 1
- CC1=C=NC=C1NC=S → C#[S+].CC1=C=NC=C1[NH-]: 215 ± 9, 237 ± 9
- CNC1(Br)CCCO1 → C/[NH+]=C1\CCCO1.[Br-]: 16 ± 3, 36 ± 3
- C=C(C)/C([SiH3])=N/C(N)(N)Cl → C=C(C)/C([SiH3])=N/C(N)=[NH2+].[Cl-]: -44 ± 3, 50 ± 3
- OCOC1N=C=NN1 → [O-]CO.c1nc[nH][n+]#1: 19 ± 9, 89 ± 9
- N=C([O-])Cc1ccc(Cl)cc1 → N=C=O.[CH2-]c1ccc(Cl)cc1: 106 ± 3, 166 ± 3
- NC1(Cl)C=C=C(F)NC1 → [Cl-].[NH2+]=C1C=C=C(F)NC1: 33 ± 3, 85 ± 3